Computed reactions, easiest found (gas phase, electronic energies; products apart; closed-shell steps only)

reaction, barrier, reaction energy (kcal/mol)
C=NNC(C)COC>>C=CCOC.CN=N  60.7 ± 0.6  26.6 ± 0.6
C=NNC(C)COC>>C/C=C\OC.CN=N  61.2 ± 0.6  21.8 ± 0.6
C=NNC(C)COC>>C/N=N/C(C)COC  65.2 ± 0.6  -0.6 ± 0.6
C=NNC(C)COC>>C=[NH+][N-]C(C)COC  69.6 ± 0.6  19.8 ± 0.6
C=NNC(C)COC>>C=CCOC.C=NN  79.9 ± 0.6  24.4 ± 0.6
C=NNC(C)COC>>C/C=C/OC.C=NN  85.3 ± 0.6  18.3 ± 0.6
C=NNC(C)COC>>C.C=N/N=C\COC  90.8 ± 2.1  16.5 ± 0.6
O[C@H]1C[C@@H](Cl)[C@](F)(Cl)C1>>Cl.O[C@H]1C=C[C@](F)(Cl)C1  59.1 ± 0.6  14.9 ± 0.6
O[C@H]1C[C@@H](Cl)[C@](F)(Cl)C1>>F.O[C@@H]1C=C(Cl)[C@H](Cl)C1  62.4 ± 0.6  11.1 ± 0.6
O[C@H]1C[C@@H](Cl)[C@](F)(Cl)C1>>F[C@@]1(Cl)CC=C[C@H]1Cl.O  68.0 ± 0.6  12.2 ± 0.6
O[C@H]1C[C@@H](Cl)[C@](F)(Cl)C1>>F[C@@]1(Cl)C=CC[C@H]1Cl.O  68.6 ± 0.6  12.5 ± 0.6
O[C@H]1C[C@@H](Cl)[C@](F)(Cl)C1>>O[C@H]1C[C@@H](Cl)[C@H](F)[C@@H]1Cl  73.0 ± 0.6  1.9 ± 0.6
O[C@H]1C[C@@H](Cl)[C@](F)(Cl)C1>>O[C@@H]1C[C@@](F)(Cl)C[C@@H]1Cl  82.5 ± 0.7  0.1 ± 0.6
O[C@H]1C[C@@H](Cl)[C@](F)(Cl)C1>>C[C@@](F)(Cl)[C@H](Cl)CC=O  85.9 ± 0.6  5.8 ± 0.6
O[C@H]1C[C@@H](Cl)[C@](F)(Cl)C1>>C[C@@H](Cl)[C@](F)(Cl)CC=O  88.2 ± 0.7  5.9 ± 0.6
C[BH-]1C[NH2+]1>>CB1CN1.[H][H]  49.3 ± 0.5  26.7 ± 0.3
C[BH-]1C[NH2+]1>>CB(C)N  51.4 ± 0.3  -45.6 ± 0.3
C[BH-]1C[NH2+]1>>CBNC  54.4 ± 0.3  -27.9 ± 0.3
C[BH-]1C[NH2+]1>>B1CN1.C  55.8 ± 0.3  22.4 ± 0.3
C[BH-]1C[NH2+]1>>C[B-]1=C[NH2+]1.[H][H]  90.5 ± 0.3  53.4 ± 0.3
CCC(C)C(C)(C)CO>>C=O.CCC(C)C(C)C  91.0 ± 0.4  18.8 ± 0.4
CCC(C)C(C)(C)CO>>C=CCC.CC(C)CO  109.2 ± 0.4  22.8 ± 0.4